CC(=O)OCC(=O)F with 7 partners: lowest calculated barriers found (electronic energies, gas phase; relative to the pair in contact; products in contact; closed-shell steps only; machine-learned potential, ±3 kJ/mol)

| partner | products | barrier (kJ/mol) | reaction energy (kJ/mol) |
|---|---|---|---|
| acetylium | CC(=O)/[O+]=C(\C)OCC(=O)F | 7 | -3 |
| methoxymethyl cation | COCOC1(F)COC(C)=[O+]1 | 13 | -23 |
| cyanide | CC(=O)OCC([O-])(F)C#N | 19 | -33 |
| acetaldehyde enolate | C=CO.CC(=O)O/C=C(/[O-])F | 24 | 9 |
| acetate | C=C([O-])OCC(=O)F.CC(=O)O | 51 | 45 |
| borohydride | F.[BH3-]C(=O)COC(C)=O | 95 | -91 |
| chloride | CC(=O)OCCl.[C-]#[O+].[F-] | 248 | 166 |